Calculated relative energies of isomers, kcal/mol (gas phase, no zero-point energy; best shapes found; ±0.4 kcal/mol)

C=C(NC)C(N)(N)C=O < C/N=C(/C)C(N)(N)C=O < C/N=C1\CC(O)C1(N)N < C=C(NC)[C@]1(N)O[C@@H]1N
0.0, 4.0, 6.2, 10.6

---

O=C1OC[C@]2(O)CCC[C@H]12 < COC(=O)C1=C(O)CCC1 < COC(=O)C1CCCC1=O < CO/C(O)=C1\CCCC1=O < COC(=O)C1CCC=C1O < COC(=O)CCCC=C=O < C=CC/C(O)=C\C(=O)OC < C=CCC(=O)/C=C(\O)OC < CO/C(O)=C/CCC=C=O
0.0, 2.0, 3.5, 11.0, 12.1, 24.9, 27.2, 41.7, 54.3